Loss of methanethiol: 6 computed examples (gas phase, no zero-point energy; products apart; closed-shell steps only; ±0.5 kcal/mol)

reaction energy, barrier in kcal/mol
CS[C@H](O)[C@@H](N)F → CS.NC(F)C=O: 18, 54
CSC(O)(O)C(N)F → CS.NC(F)=C(O)O: 29, 67
C=CCCC(C)SC → C=CCCC=C.CS: 25, 73
CSC(O)NO → CS.O/C=N\O: 4, 47
C=CCCC(C)SC → C=CC/C=C\C.CS: 24, 68
CSC(O)NO → CS.O=CNO: 3, 51